Isomers by computed energy, kJ/mol (electronic energies, gas phase; best shapes found)

C=CCc1ccc(C=C)o1  0
C=C/C=C1/CC=C(C=C)O1  45 ± 2
C=CCC1C=CC2(C=C2)O1  219 ± 2

N#CC1=NC/C1=N/O  0
N#CC1N=C/C1=N\O  3 ± 2
N#C/C=N\CC#[N+][O-]  23 ± 2
C=N/C(=C\C#N)N=O  31 ± 9
N#C[C@@H]1N2C[C@@]12N=O  147 ± 2
N=C=CC1(N=O)C=N1  184 ± 2

CC1=CC=C(O)C1=S  0
C[C@@]12C[C@@H]1C(=O)C2=S  91 ± 2
CC1=CC1C(O)=C=S  267 ± 2
CC1=CC1SC#CO  341 ± 2

C/N=C/C#CP(C)C  0
C#C/C(=N/C)P(C)C  31 ± 2
CP(C)[C-]1C2=C[N+]21C  371 ± 2

CS(=O)(=O)OCC(=O)OCCO  0
CS(=O)(=O)OCC1(O)OCCO1  20 ± 4
C=S(=O)(O)OCC(=O)OCCO  214 ± 4
CS1(=O)(O)OC1C(=O)OCCO  269 ± 4

CC1=C[C@@H]2CC[C@H]1CC2=O  0
CC1=C[C@]2(C=O)CC[C@H]1C2  64 ± 2
CC1=CC=CCC1CC=O  73 ± 2
C[C@@H]1C=CCC[C@H]1C=C=O  90 ± 2
CC1=CC2=C(O)CC1CC2  257 ± 2

C=C=[N+]1CC=C([O-])C1  0
C=C1OC2=CCN1C2  113 ± 9
C1[C@@H]2C[C@]34O[C@@]23CN14  183 ± 9

C[Si](C)(C)c1ccc(C#N)o1  0
C[Si]1(C)C[C@@]12C=C[C@@H](C#N)O2  194 ± 3
C[Si]1(C)CC2(C#N)C=C[CH-][O+]21  296 ± 3

N=C1C=NCC1F  0
N#C[C@@]1(N)C[C@H]1F  40 ± 9
NC1=C=NCC1F  243 ± 9

C=C=C(C)CC=C=O  0
C#COC(=C)C(=C)C  95 ± 1
C=C(C)C1=[O+][C-]=CC1  156 ± 1